Easiest reactions found, calculated (electronic energies, gas phase; relative to the pair in contact; products in contact; closed-shell steps only; ±0.6 kcal/mol)

# C#C/C=C/[N+](=O)[O-].C=[N+]([O-])[O-]
→ C#C/C=C/C[N+](=O)[O-].O=N[O-]: barrier 6 kcal/mol, ΔE = -28 kcal/mol  (substitution at carbon)
→ C#C/C=C/N=O.O=[N+]([O-])C[O-]: barrier 14 kcal/mol, ΔE = -14 kcal/mol  (substitution at oxygen)


# O.[C-]#COc1ccccc1
→ C#COc1[c-]cccc1.O: barrier 21 kcal/mol, ΔE = 14 kcal/mol
→ O/C=[C-]/Oc1ccccc1: barrier 39 kcal/mol, ΔE = -9 kcal/mol  (addition)


# N/C=C/O.[Br-]
→ O.[NH-]/C=C/Br: barrier 77 kcal/mol, ΔE = 38 kcal/mol


# O/C=C\C1CO1.[Cl-]
→ [O-]/C=C\C(Cl)CO: barrier 12 kcal/mol, ΔE = -10 kcal/mol


# C=CC/C=C\O.C[S-]
→ CSC(C)C/C=C\[O-]: barrier 13 kcal/mol, ΔE = -20 kcal/mol  (addition)
→ CSCCC/C=C\[O-]: barrier 16 kcal/mol, ΔE = -17 kcal/mol  (addition)
→ C=C[CH-]/C=C\O.CS: barrier 17 kcal/mol, ΔE = 13 kcal/mol  (hydrogen transfer between molecules)
→ O/C=C\CCCC[S-]: barrier 74 kcal/mol, ΔE = -19 kcal/mol  (addition)
→ C=CCC=C.CS[O-]: barrier 76 kcal/mol, ΔE = 16 kcal/mol


# CC(=O)N/C=C/O.[NH4+]
→ C/C(O)=[NH+]/C=C/O.N: barrier 17 kcal/mol, ΔE = 10 kcal/mol  (hydrogen transfer between molecules)
→ CC(=O)[NH2+]/C=C/O.N: barrier 25 kcal/mol, ΔE = 24 kcal/mol  (hydrogen transfer between molecules)
→ CC(=O)NCC([NH3+])O: barrier 39 kcal/mol, ΔE = -8 kcal/mol  (addition)


# C[S-].O/C=C/c1ccco1
→ CS.[O-]/C=C/c1ccco1: barrier 3 kcal/mol, ΔE = 2 kcal/mol  (hydrogen transfer between molecules)
→ CSc1ccco1.[CH-]=CO: barrier 76 kcal/mol, ΔE = 62 kcal/mol  (substitution at carbon)


# C=[NH2+].O/C=C/Cl
→ [NH3+]CC(Cl)C=O: barrier 4 kcal/mol, ΔE = -34 kcal/mol  (addition)
→ NCC(Cl)C=[OH+]: barrier 7 kcal/mol, ΔE = -1 kcal/mol  (addition)
→ [NH3+]CO/C=C/Cl: barrier 27 kcal/mol, ΔE = -6 kcal/mol  (addition)
→ C[NH2+]C(Cl)C=O: barrier 39 kcal/mol, ΔE = -22 kcal/mol  (addition)
→ C=[NH+]C(Cl)CO: barrier 42 kcal/mol, ΔE = -19 kcal/mol  (addition)